Computed reactions and their energies (electronic energies, gas phase; relative to separate molecules; from a machine-learned potential, ±0.7 kcal/mol)

Reactant: C#[N+][O-].C=CCCC(=O)F
Product: O=C(F)CCC1CC=NO1
Reaction energy: -47.8 kcal/mol